Isomers, calculated energies in kcal/mol (gas phase, electronic energies; best shapes found; from a machine-learned potential)

CC(C)(C)CC(=O)CP(=O)(O)O < CC(C)(C)C/C(O)=C/P(=O)(O)O < CC(C)(C)/C=C(\O)CP(=O)(O)O
0.0, 2.8 ± 0.8, 11.0 ± 0.8

---

C=C(C)/C=C/C(C)C(=C)C < C=C(C)[C@@H](C)[C@H]1C=C(C)C1 < C/C=C(/C)CC1(C)C=CC1
0.0, 9.7 ± 0.4, 12.6 ± 0.4

---

Cc1cc[nH]c1C#N < CC1=C(C#N)N=CC1 < CC1=CC=NC1C#N < C[C@@]12C[C@@H]1N=C2C#N < C=C1CC1N=C=C=N
0.0, 17.0 ± 0.6, 19.8 ± 0.6, 65.6 ± 0.6, 106.6 ± 0.6

---

CN(C)CC(=O)CCC#N < CN(C)C/C(O)=C/CC#N < CN(C)/C=C1/CCC(=N)O1 < CN(C)/C=C(/O)CCC#N ≈ CN(C)/C=C1\CCC(=N)O1 < CN(C)CC(=O)CC=C=N
0.0, 5.8 ± 0.7, 8.0 ± 0.7, 9.0 ± 0.7, 9.0 ± 0.7, 28.9 ± 0.7

---

CC(CCC=C=O)C(F)=S < CC1(C(F)=S)CC/C1=C/O < C[C@@]12CCC1=CO[C@]2(F)S
0.0, 10.6 ± 0.7, 18.7 ± 0.7

---

CN(C)CC(=O)COC(F)(F)F < CN(C)C/C(O)=C\OC(F)(F)F < CN(C)/C=C(/O)COC(F)(F)F
0.0, 5.9 ± 0.8, 8.3 ± 0.8